Calculated reactions, lowest barriers found (electronic energies, gas phase; ±3 kJ/mol)

reaction, barrier, reaction energy (kJ/mol)
COC1=C(O)N(C)CC1>>COC1=C([O-])[NH+](C)CC1  178  58
COC1=C(O)N(C)CC1>>COC1C[CH-][N+](C)=C1O  255  132